Ring closure (ring of 4), calculated reaction energy and barrier (electronic energies, gas phase; closed-shell steps only; from a machine-learned potential, ±3 kJ/mol)

(reaction energy, barrier; kJ/mol)
C=C=NC(=C=O)OC>>C=C1N=C(OC)C1=O  -117  80
C=N/C(F)=C(\C)C(C)(C)O>>CC(C)(O)C1(C)CN=C1F  -7  165
C/C=C(Cl)/C(C)=N\C>>CC1=C(Cl)C(C)N1C  53  215
C=C1C=C(Cl)C(F)CN1>>F[C@@H]1CNC2=C[C@@]1(Cl)C2  248  332
CC1C/C1=N\N=C/Cl>>C[C@@H]1C[C@]12N=N[C@@H]2Cl  1  218
C=C(NO)C(=C=O)OC(C)C>>CC(C)OC1=C(NO)CC1=O  -57  71